Isomers, calculated energies in kcal/mol (electronic energies, gas phase; best shapes found; ±0.6 kcal/mol)

| isomer | energy |
|---|---|
| O=C(O)C1CNC1 | 0.0 |
| C=NCC=C(O)O | 12.4 |
| OC(O)=C1CNC1 | 29.5 |
| OC1(O)C2CN1C2 | 49.6 |

---

| isomer | energy |
|---|---|
| CC1=CSOC(C)C1 | 0.0 |
| C/C(C=S)=C\C(C)O | 1.4 |
| C=C(C=S)CC(C)O | 2.8 |
| C=CCC(C)(O)C=S | 4.6 |
| CC(=C=S)CC(C)O | 6.4 |
| C[C@H]1C[C@@](C)(C=S)O1 | 10.8 |

---

| isomer | energy |
|---|---|
| CC1=NC1CC=O | 0.0 |
| C=COC1(C)C=N1 | 18.9 |
| CC1=CN1CC=O | 41.0 |

---

| isomer | energy |
|---|---|
| C[C@H]1SC=C[SiH2][C@@H](C)C1=O | 0.0 |
| CC1=C(O)C(C)SC=C[SiH2]1 | 8.1 |
| CC1=C(O)C(C)[SiH2]C=CS1 | 10.8 |
| C=CC(=O)C(C)[SiH2]CC=S | 17.1 |
| CCS/C=C\[SiH2]C(C)=C=O | 17.3 |
| C/C=C1\O[C@H](C=S)[SiH2][C@H]1C | 26.4 |
| CC1=C([O-])C(C)[SiH2]CC=[S+]1 | 28.9 |

---

| isomer | energy |
|---|---|
| CC[C@]1(N)OC[C@@H]([SiH3])[C@H]1C | 0.0 |
| CCC(=N)OCC([SiH3])CC | 3.1 |
| CCC(=N)[C@H](C)[C@H]([SiH3])CO | 7.7 |

---

| isomer | energy |
|---|---|
| C=CCC(BOC)SCO | 0.0 |
| COB[C@]1(SCO)C[C@@H]1C | 1.8 |
| COB[C@]1(CSO)C[C@@H]1C | 10.1 |